Isomers, calculated energies in kcal/mol (electronic energies, gas phase; best shapes found; from a machine-learned potential)

isomer,energy
CPO/C=C/N(C)C,0.0
C/P=[O+]/[CH-]CN(C)C,32.0 ± 0.6
C[P-]OCC=[N+](C)C,36.0 ± 2.1

isomer,energy
C=NC(N)OCC,0.0
CCO/N=C/CN,24.9 ± 0.5
CCONCC=N,33.7 ± 0.5
CCON1CC1N,43.9 ± 0.5

isomer,energy
CC#CCC(Br)C(C)=O,0.0
CC#CC/C(Br)=C/CO,17.6 ± 0.6
CC#CC[C@H](Br)[C@H]1CO1,27.1 ± 0.6

isomer,energy
C=C=CC(Br)Cc1cccs1,0.0
C#CCC(Br)Cc1cccs1,1.1 ± 0.8
C#C[C@H]1[C@H](Br)C[C@@]12CC=CS2,23.4 ± 0.8
Br[C@H]1C=C=C[C@]2(CC=CS2)C1,29.1 ± 0.8

isomer,energy
CC(C)(N)/C=C/C=S,0.0
CC(C)=C/C=C/SN,6.5 ± 0.6
C[C@]1(N)C[C@H]1/C=C\S,12.1 ± 0.6
CC1(C)NC1/C=C/S,13.8 ± 0.6
CC(C)([NH3+])/[C-]=C/C=S,62.1 ± 0.6

isomer,energy
CO[C@H]1C=C(Cl)C[C@H]1O,0.0
CO/C=C/C(Cl)CC=O,8.6 ± 0.6
C=C(Cl)CC(C=O)OC,11.6 ± 0.6